Calculated relative energies of isomers, kJ/mol (gas phase, no zero-point energy; best shapes found)

isomer,energy
C/C([O-])=C/c1cccs1,0
C=C(O)[CH-]c1cccs1,113 ± 3
C/C(O)=C/c1c[c-]cs1,182 ± 3
CC1=C/C(=C\C=C/[S-])O1,200 ± 3
[CH-]=C(C)Oc1cccs1,265 ± 3
CC1=C[C-]=CC(C=S)O1,306 ± 3

---

isomer,energy
O=C(Cl)/C(Cl)=N\CS,0
O/C(Cl)=C(Cl)\N=C/S,24 ± 2
O=C(Cl)/C(Cl)=[NH+]\C[S-],117 ± 9

---

isomer,energy
C=C[C@H]1N[C@@]1(CC)C(C)C,0
C=C=CC(N)(CC)C(C)C,8 ± 3
C=C=CC([NH3+])(CC)[C-](C)C,317 ± 3

---

isomer,energy
C#CC#CC(C)(F)C=C,0
C#CC=C=C(F)CC=C,26 ± 3
C#CC#C[C@]1(F)C[C@H]1C,31 ± 3
C#C/C=C1/[C@@H]2[C@@H](C)[C@]12F,97 ± 3
C=C=C=C1[C@@H]2[C@@H](C)[C@]12F,133 ± 3

---

isomer,energy
N=C(O)/C=C/OC=O,0
O=C1C=COCON1,165 ± 2
O=CC1=C(O)NOC1,172 ± 2
C#CC(=O)NOCO,289 ± 2
C#C/C(O)=N\OCO,309 ± 2
OC1=C=COCON1,368 ± 2

---

isomer,energy
C/C([O-])=C\CO,0
[CH2-]/C(O)=C\CO,115 ± 1
C/C(O)=[C-]\CO,156 ± 1

---

isomer,energy
CN1CCC(S)(CN)S1,0
C=NCCC(S)(S)CN,27 ± 3
CCN(C)SC(=S)CN,33 ± 3
CN(S)CCC(=S)CN,70 ± 3
CN1CCC([S-])(CN)[SH+]1,149 ± 3

---

isomer,energy
CC(=S)C(N)=O,0
NC(=O)C1CS1,7 ± 2
CSC(N)=C=O,127 ± 2
CSC1NC1=O,173 ± 2
C[S+]=C=C(N)[O-],192 ± 2
CS[C]C(=N)O,246 ± 2

---

isomer,energy
C=N[C-]1NCN=[NH+]1,0
C=NC1=NN1CN,85 ± 2
C=NC12NCN1N2,86 ± 2
C=N[C-]1NC[N+]1=N,92 ± 2

---

isomer,energy
C=C([O-])CS(C)=O,0
C=C(O)/C=S(/C)[O-],57 ± 2
C=C(O)/C=S(\C)[O-],73 ± 2
C=C(CS[O-])OC,76 ± 2
C=C([O-])C[S+]([CH2-])O,150 ± 2
C=C([O-])[CH-][S+](C)O,153 ± 2